Easiest reactions found, calculated (electronic energies, gas phase; products apart; closed-shell steps only)

CCC(NO)C(C)(C)F
→ CCC([NH2+][O-])C(C)(C)F: activation energy 49.7 ± 0.6 kcal/mol; energy change +18.5 ± 0.6 kcal/mol
→ CCC(=N)C(C)(C)F.O: activation energy 60.9 ± 0.6 kcal/mol; energy change -28.8 ± 0.6 kcal/mol
→ CCNC(O)C(C)(C)F: activation energy 87.5 ± 0.7 kcal/mol; energy change -33.0 ± 0.6 kcal/mol
→ CCCC(C)(C)F.N=O: activation energy 108.4 ± 0.8 kcal/mol; energy change +28.4 ± 2.1 kcal/mol

* * *

C=NCC1=CBNC1=O
→ C#N.C=C1CBNC1=O: activation energy 42.1 ± 0.6 kcal/mol; energy change -0.7 ± 0.6 kcal/mol
→ O=C1NB[C@H]2CN=C[C@@H]12: activation energy 58.5 ± 0.6 kcal/mol; energy change -22.3 ± 0.6 kcal/mol
→ C=NCC1=CBN=C1O: activation energy 61.4 ± 0.6 kcal/mol; energy change +32.4 ± 0.6 kcal/mol
→ C=[NH+]/C=C1\C=[BH-]NC1=O: activation energy 63.2 ± 0.6 kcal/mol; energy change +15.0 ± 0.7 kcal/mol
→ C=N[C@H]1[C@@H]2BNC(=O)[C@@H]21: activation energy 64.1 ± 0.7 kcal/mol; energy change +2.7 ± 0.6 kcal/mol
→ B=NC(=O)C(=C)CN=C: activation energy 93.5 ± 0.6 kcal/mol; energy change +31.7 ± 0.6 kcal/mol
→ C=NC/C=C/BN=C=O: activation energy 110.8 ± 0.6 kcal/mol; energy change +11.7 ± 0.7 kcal/mol